Computed reactions and their energies (electronic energies, gas phase; products apart; from a machine-learned potential, ±0.5 kcal/mol)

C/C([NH:3][O:2][CH3:1])=[CH:4]\Br → CC(=[NH:3])[CH2:4]Br.[CH2:1]=[O:2] (loss of formaldehyde): broken C1-H5, O2-N3; formed C4-H5; reaction energy -27.8 kcal/mol

CO[NH:1]/C(C)=[CH:2]/Br → CO/[N:1]=C(\C)[CH2:2]Br ([1,3] hydrogen shift): broken N1-H3; formed C2-H3; reaction energy -15.6 kcal/mol

C/C(N[O:2][CH3:1])=[CH:3]\Br → C/C(=[NH+]/[O-:2])[CH:3](Br)[CH3:1] ([1,4] shift of a group): broken C1-O2; formed C1-C3; reaction energy -15.7 kcal/mol